Isomers, calculated energies in kJ/mol (electronic energies, gas phase; best shapes found; from a machine-learned potential)

C=C(Cl)C(F)(F)C(C)(Cl)Br  0
C=C(Cl)[C@@](F)(Cl)[C@](C)(F)Br  15 ± 3
C=C(Cl)[C@@](F)(Cl)[C@H](F)CBr  17 ± 3
C=C(Cl)[C@](C)(F)[C@@](F)(Cl)Br  23 ± 3

CC(CS)N=[N+]=[N-]  0
C/C(CS)=N/N=N  38 ± 2
CC1CS[N+]([NH-])=N1  71 ± 2
CC1CS[N+](=[N-])N1  93 ± 2

C[C@@H]1N[C@@H](S)CC(S)=C1N  0
C/C(S)=C(/N)C(C)NC=S  20 ± 3
C[C@@H]1N[C@@H](S)C[C@@H](S)C1=N  21 ± 3
CC(N)/C(N)=C(S)\C=C\S  49 ± 3
C/C=C(\N)C(S)CC(=N)S  50 ± 3
C=C/C(N)=C(/S)CC(N)S  67 ± 3
C[C@@H]1[NH2+][C@@H]([S-])CC(S)=C1N  85 ± 3

C=C(C)/C=C/NC(C)C  0
CC(C)=CC1NC1(C)C  38 ± 3
CC1=CC(NC(C)C)C1  62 ± 3

C=C[C@@H](C(=C)C)[Si@@H](N)OCC  0
C=C(C)C1(OCC)CCN[SiH2]1  159 ± 3
C=CC(OCC)([SiH2]N)C(=C)C  198 ± 3

C/C=C1/CCOC1  0
C=C/C(=C/C)CO  28 ± 1
CC1CC=C1CO  65 ± 1
C/C=C1\COC1C  69 ± 1
C=CC1(CC)CO1  72 ± 1

O=C(O)Cc1cnco1  0
O=C([O-])CC1C=[N+]=CO1  270 ± 3
[O-]/C(O)=C\C1C=[N+]=CO1  298 ± 9

C[C@@H]1C=NN[C@H](N)C1  0
C[C@@H]1C=NN[C@@H]1CN  23 ± 2
NCCC1C=NNC1  34 ± 2
CC(C=[N+]=[N-])CCN  87 ± 2
C/C(=C/N=N)CCN  91 ± 2

C=NC1=C(C)OCC1  0
C=C1OCC/C1=N/C  18 ± 2
C=[NH+][C-]1CCOC1=C  126 ± 2

CC1CCN=NS1  0
CC(S)CC=[N+]=[N-]  35 ± 2
C=CCCNN=S  83 ± 2